Retro-[4+2] cycloaddition, calculated (gas phase, electronic energies; products apart; closed-shell steps only; from a machine-learned potential)

reaction energy, barrier in kJ/mol
CC1=C2OCOC12 | C=O.CC1=CC1=O | -91 ± 1 | 32 ± 1
Cn1[nH]occ(C=O)o1 | CN=N.O=CC(=O)C=O | -161 ± 3 | 60 ± 3
CC1=C=CSCO1 | C#CC(C)=O.C=S | 46 ± 2 | 110 ± 2
CC1=C=CSCO1 | C=O.CC#CC=S | 47 ± 2 | 118 ± 2
O=C1N=C2CN2CO1 | C=O.O=C=NC1=NC1 | 69 ± 2 | 131 ± 2
C[C@@H]1N[C@]2(CN2)C(Br)=CO1 | CC=N.O=C/C(Br)=C1/CN1 | 152 ± 3 | 198 ± 3
S[C@@H]1C=NCO[C@@H]1Cl | C=N/C=C/S.O=CCl | 105 ± 2 | 207 ± 2
CC1=NCPNC1 | C=NC(=C)C.N=P | 196 ± 2 | 219 ± 2
C=C(S)[C@@H]1C=CC(=O)O[C@H]1Cl | C=C(S)/C=C\C=C=O.O=CCl | 156 ± 3 | 237 ± 3
CC1=C(C)[C@@H](C)O[C@@H](C)C1 | C=C(C)/C(C)=C\C.CC=O | 124 ± 2 | 248 ± 2
NC1=CNCNC1=O | C=N.N=CC(N)=C=O | 240 ± 2 | 255 ± 2
CC1C=CP(C)CC1 | C/C=C\C=P\C.C=C | 193 ± 2 | 258 ± 2